Lowest calculated barriers found (electronic energies, gas phase; relative to separate molecules; ±0.7 kcal/mol)

Start: C#CN1OC1N.O=C1N[SiH2]1

| product | barrier (kcal/mol) | reaction energy (kcal/mol) |
|---|---|---|
| N=C1OC=C=NC(N)O[SiH2]1 | -6.4 | -101.4 |